Calculated reactions, lowest barriers found (gas phase, no zero-point energy; reactants and products apart; closed-shell steps only)

reaction, barrier, reaction energy (kcal/mol)
BCC(CC)OCO -> BCC(O)CC.C=O | 47 ± 1 | +16 ± 1
BCC(CC)OCO -> CC[C@@H](C)O[C@H]1[BH2-][OH+]1 | 50 ± 1 | -1 ± 1
BCC(CC)OCO -> BCC(=O)CC.C=O.[H][H] | 68 ± 1 | +35 ± 1
BCC(CC)OCO -> BCCCC.O=CO | 87 ± 2 | -9 ± 1
C=NC[SiH2]C(C)OCO -> C=NC[SiH](CC)OCO | 58 ± 1 | -44 ± 1
C=NC[SiH2]C(C)OCO -> C=NC[SiH2]OCOCC | 65 ± 1 | -24 ± 1
C=NC[SiH2]C(C)OCO -> C=C[SiH2]CN=C.OCO | 66 ± 1 | +16 ± 1
C=NC[SiH2]C(C)OCO -> CC(OCO)[SiH]1CNC1 | 67 ± 1 | +7 ± 1
C=NC[SiH2]C(C)OCO -> C=NC[SiH2]C(C)=O.CO | 80 ± 1 | +14 ± 1
C=CC=C=S.CC1(N=O)C=N1 -> C[C@@]1(N=O)[C@@H]2CC=CC(=S)N21 | 16 ± 1 | -56 ± 1
C=CC=C=S.CC1(N=O)C=N1 -> C=CC#CSN1CC1(C)N=O | 32 ± 1 | -4 ± 1